Isomers by computed energy, kcal/mol (gas phase, no zero-point energy; best shapes found; ±0.6 kcal/mol)

O=C=NC1CN=N1 < C=N/N=C/OC#N < O=C=NN1CC=N1 < N#COC1CN=N1
0.0, 13.5, 27.3, 28.6

---

C=COC=C=NC(C)=O < C=CO/C=C1/CC(O)=N1 < C#CN(CC=O)C(=C)O < C=COC#C/N=C(\C)O < C=COC=C=NC(=C)O
0.0, 0.1, 11.0, 14.1, 15.1